Calculated reaction energies (electronic energies, gas phase; products apart; closed-shell steps only; from a machine-learned potential)

product, reaction energy (kcal/mol)

CC1=N[C@@]2(O)CC[C@H]2S1
CC1=NC(=O)CCCS1	-10.5 ± 0.6
C=C1N[C@@]2(O)CC[C@H]2S1	12.3 ± 0.6  ([1,3] hydrogen shift)
CC1=NC2=C(CC2)S1.O	22.0 ± 0.7  (loss of water)
CCC1SC(C)=NC1=O	-18.2 ± 0.6

[BH3-][O+](C)C(=O)CN
BOC.NCC=O	-15.2 ± 0.5
BOC(=O)CN.C	-35.5 ± 0.5  (loss of methane)

CC12COC1=NSC2
C=C(C)CSN=C=O	-22.8 ± 0.6
C[C@@]12[CH-][S+]=N[C@H]1OC2	53.9 ± 0.6  (hydrogen shift)
C=O.CC1=C=NSC1	63.2 ± 2.1  (retro-[2+2] cycloaddition)